Easiest computed reactions found for O=C(O)CCBr, by partner (gas phase, electronic energies; relative to separate molecules; machine-learned potential, ±0.6 kcal/mol)

hydrogen cyanide: N=COC(=O)CCBr, barrier 23.6 kcal/mol, ΔE -3.6 kcal/mol
1,3-butadiene: C=CC(C)OC(=O)CCBr, barrier 35.2 kcal/mol, ΔE -13.8 kcal/mol
methyl hydroperoxide: COOC(O)(O)CCBr, barrier 37.1 kcal/mol, ΔE -3.3 kcal/mol
methanol: COC(O)(O)CCBr, barrier 39.9 kcal/mol, ΔE -0.7 kcal/mol
methanethiol: CSC(O)(O)CCBr, barrier 40.7 kcal/mol, ΔE 2.7 kcal/mol
silane: OC(CCBr)O[SiH3], barrier 42.5 kcal/mol, ΔE -25.2 kcal/mol